Calculated reaction path (gas phase, electronic energies; ±0.8 kcal/mol)

CCO/C(N)=C(/C)C(C)C=O → C=C.C[C@H](C=O)[C@H](C)C(N)=O (loss of ethylene)

Reactant (Å):
C 0.1 -2.4 1.4
C 0.6 -2.6 -0.0
O 0.3 -1.5 -0.9
C 1.0 -0.4 -0.6
N 2.4 -0.5 -0.5
C 0.3 0.8 -0.3
C 1.0 2.1 -0.1
C -1.2 0.8 -0.3
C -1.8 2.0 -1.1
C -1.7 0.8 1.1
O -2.5 0.0 1.6
H 0.3 -3.3 2.0
H -0.9 -2.1 1.4
H 0.7 -1.6 1.8
H 1.6 -2.9 -0.0
H 0.0 -3.4 -0.5
H 2.7 -1.1 -1.2
H 2.9 0.3 -0.5
H 2.0 1.9 0.3
H 0.5 2.7 0.6
H 1.1 2.7 -1.0
H -1.6 -0.2 -0.8
H -1.4 1.9 -2.1
H -2.9 1.9 -1.2
H -1.5 2.9 -0.7
H -1.3 1.7 1.7

Transition state (Å), 38.3 kcal/mol above it:
C 0.2 -1.9 1.3
C 0.3 -2.7 0.2
O 0.4 -1.5 -1.4
C 1.0 -0.4 -0.9
N 2.4 -0.4 -1.0
C 0.3 0.5 -0.1
C 1.1 1.7 0.5
C -1.2 0.6 -0.3
C -1.5 1.9 -1.1
C -1.9 0.7 1.0
O -2.8 -0.1 1.4
H 1.1 -2.0 2.0
H -0.7 -1.9 1.9
H 0.3 -0.7 0.9
H 1.2 -3.2 -0.1
H -0.6 -3.1 -0.2
H 2.8 -1.0 -1.7
H 2.8 0.5 -1.0
H 2.0 1.3 0.9
H 0.5 2.2 1.2
H 1.3 2.4 -0.3
H -1.5 -0.3 -0.8
H -1.0 1.9 -2.1
H -2.6 1.9 -1.3
H -1.2 2.8 -0.6
H -1.6 1.5 1.7

Product (Å), at -10.7 kcal/mol:
C 0.0 -2.8 2.0
C 0.4 -3.2 0.8
O 0.3 -1.0 -2.0
C 1.0 -0.2 -1.3
N 2.3 0.1 -1.6
C 0.4 0.5 -0.1
C 1.1 1.7 0.5
C -1.1 0.7 -0.3
C -1.4 1.9 -1.2
C -1.9 0.9 1.0
O -1.5 0.6 2.1
H 0.4 -3.3 2.9
H -0.6 -2.0 2.1
H 0.4 -0.3 0.7
H 1.0 -4.1 0.6
H -0.0 -2.7 -0.1
H 2.7 -0.4 -2.3
H 2.8 0.7 -1.0
H 2.1 1.4 0.8
H 0.6 2.1 1.3
H 1.2 2.4 -0.3
H -1.5 -0.2 -0.8
H -0.9 1.7 -2.2
H -2.5 2.0 -1.4
H -1.1 2.8 -0.8
H -2.9 1.2 0.8

Changing bonds at start, saddle and product (Å; atoms numbered as listed): C1–H14 1.09, 1.27, 2.82; C2–O3 1.44, 2.04, 3.58; C6–H14 3.21, 1.57, 1.09